Calculated reaction energies (gas phase, no zero-point energy; relative to separate molecules; ±0.5 kcal/mol)

From C=C/C=C/NC(C)=O.P

| product | reaction energy (kcal/mol) |
|---|---|
| C/C=C\C(P)NC(C)=O | -16.8 |
| CC(=O)NC/C=C\CP | -17.5 |
| C=CCC(P)NC(C)=O | -16.6 |


From C=C/C=C/CCl.P

| product | reaction energy (kcal/mol) |
|---|---|
| C/C=C\C(P)CCl | -22.0 |
| PC/C=C\CCCl | -21.7 |
| PCC/C=C/CCl | -21.3 |
| C=CCC(P)CCl | -20.3 |


From C=C/C=C\S.P

| product | reaction energy (kcal/mol) |
|---|---|
| PC/C=C\CS | -20.8 |